Computed barriers for different R in [R]c1ccco1 with hydrogen cyanide (addition) (gas phase, electronic energies; relative to separate molecules; lowest routes found; from a machine-learned potential, ±0.7 kcal/mol)

R = isopropyl: C#N.CC(C)c1ccco1 → CC(C)[C@@H]1C=C[C@@H](C#N)O1

| R | barrier (kcal/mol) | reaction energy (kcal/mol) |
|---|---|---|
| 2-hydroxyethyl | 45.5 | -4.2 |
| difluoromethyl | 46.6 | -7.1 |
| trimethylsilyl | 44.4 | 0.0 |
| bromo | 44.8 | -11.3 |
| 2-furyl | 45.8 | -1.3 |
| amino | 42.3 | -8.0 |
| isopropyl | 43.4 | -4.4 |
| 4-fluorophenyl | 45.6 | -0.7 |
| fluoromethyl | 46.0 | -5.0 |
| aminomethyl | 44.1 | -5.2 |
| dimethylphosphino | 44.2 | -3.1 |
| chloro | 45.1 | -10.1 |
| formyl | 47.5 | -0.1 |
| methyl | 43.9 | -4.0 |